Easiest reactions found, calculated (gas phase, no zero-point energy; products apart; machine-learned potential, ±0.6 kcal/mol)

**COCC1=N[C@H]2C[C@H]2C1**
  COCC1C=CCC=N1   ΔE -6.4 kcal/mol; barrier 51.3 kcal/mol
  COCC1=CCCC=N1   ΔE -8.0 kcal/mol; barrier 52.9 kcal/mol
  C=C1C[C@@H]2C[C@@H]2N1.C=O   ΔE 15.0 kcal/mol; barrier 55.7 kcal/mol
  COCC1CC=CC=N1   ΔE -7.0 kcal/mol; barrier 60.3 kcal/mol
  CO/C=C1\C[C@@H]2C[C@@H]2N1   ΔE 7.7 kcal/mol; barrier 68.9 kcal/mol